Loss of formaldehyde, calculated reaction energy (gas phase, no zero-point energy; products apart, ions in contact; closed-shell steps only)

reaction energy in kcal/mol
CC=C=C(C)OOC | C/C=C\C(C)=O.C=O | -70.8 ± 0.3
C=[O+]CC(C)C | C=O.C[C+](C)C | 1.2 ± 0.2
C=C1CCC1(Cl)CO | C=O.CC1=C(Cl)CC1 | 22.0 ± 0.6
COC(C)=C=C=CCl | C=O.CC#C/C=C/Cl | 4.8 ± 0.6
COC(F)C(=O)OCN | C=O.COC(F)C(N)=O | 14.8 ± 0.6
CC=C=CCSCO | C=O.CC=C=CCS | 19.8 ± 0.6
O=C(F)C(=O)OCF | C=O.O=C(F)C(=O)F | 21.4 ± 0.6
COC(O)(CO)/C(Cl)=N/N | C=O.NN/C(Cl)=C(/O)CO | 33.6 ± 0.7
COC/[O+]=C(C)/C=C/CCO | C/[O+]=C(C)\C=C\CCO.C=O | 13.8 ± 0.5
C=C=C(CO)PC | C=C=CPC.C=O | 19.9 ± 0.5
CC(Br)(CCO)NO | C=O.CC(C)(Br)NO | 22.2 ± 0.6
C=C1CCC1(Cl)CO | C=C1CCC1Cl.C=O | 23.4 ± 0.6
CCCC(CCO)NC | C=O.CCCC(C)NC | 17.1 ± 0.6
CO[C@](N)(/C=C\O)[C@H](C)CO | C=O.CCC(N)(/C=C\O)OC | 23.9 ± 0.8
CC/C(C)=C/C(=N)CO | C=O.CC/C(C)=C/C=N | 23.2 ± 0.6